Computed activation energies (gas phase, electronic energies; relative to separate molecules)

Reactant: C/C(F)=C(\F)N1CN1
Product: C=N.CC1(F)N=C1F
Barrier: 164 ± 9 kJ/mol

Reactant: C/C(F)=C(\F)N1CN1
Product: C=[NH+][N-]/C(F)=C(/C)F
Barrier: 196 ± 2 kJ/mol

Reactant: C/C(F)=C(\F)N1CN1
Product: C=C(F)/C(F)=N/CN
Barrier: 217 ± 3 kJ/mol

Reactant: C/C(F)=C(\F)N1CN1
Product: [CH]N(N)/C(F)=C(/C)F
Barrier: 296 ± 2 kJ/mol

Reactant: C[C@H](S)[C@@H]1CS1.O=C=C1NCN1
Product: C[C@H](SC(O)=C1NCN1)[C@@H]1CS1
Barrier: 73 ± 4 kJ/mol